Calculated reaction energies (electronic energies, gas phase; products apart; ±0.03 eV)

# OB(O)[C@H]1CCC=C1[C@H]1CO1
1. O=CCC1=CCCC1B(O)O; ΔE = -0.84 eV
2. CC(=O)C1=CCCC1B(O)O; ΔE = -1.56 eV
3. C1=CC(C2CO2)=CC1.OBO; ΔE = 1.25 eV
4. O=C/C=C1\CCCC1B(O)O; ΔE = -1.01 eV
5. OC/C=C1/C=CCC1B(O)O; ΔE = -0.76 eV
6. OB1O[C@@H]2CC[C@H]1[C@H]2[C@H]1CO1; ΔE = 0.11 eV